Lowest calculated barriers found (gas phase, no zero-point energy; relative to separate molecules; ±0.9 kcal/mol)

C#C/N=C(\C)S.C/C(Cl)=C(/C)Br

| product | reaction energy (kcal/mol) | barrier (kcal/mol) | kind |
|---|---|---|---|
| C[C@]1(Cl)[C@](C)(Br)C=C=N[C@]1(C)S | -9.7 | 29.9 | [4+2] cycloaddition |
| C[C@]1(Cl)[C@](C)(Br)C=C=N[C@@]1(C)S | -9.7 | 30.2 | [4+2] cycloaddition |
| C[C@]1(Br)[C@](C)(Cl)C=C=N[C@]1(C)S | -9.2 | 30.9 | [4+2] cycloaddition |